Lowest calculated barriers found (electronic energies, gas phase; products apart; machine-learned potential, ±3 kJ/mol)

From C=CC(CCl)N=C=O

| product | barrier (kJ/mol) | reaction energy (kJ/mol) | kind |
|---|---|---|---|
| O=C1C[C@H]2[C@@H](CCl)N12 | 211 | 122 |  |
| O=C1CCC(CCl)=N1 | 261 | -50 |  |
| C=CC(=C)N=C=O.Cl | 269 | 46 | loss of hydrogen chloride |
| C=CC(Cl)CN=C=O | 271 | -3 |  |
| C=C=CCCl.N#CO | 298 | 221 |  |
| O=C1C=CC(CCl)N1 | 320 | -69 |  |
| C#C.O=C/N=C\CCl | 364 | 244 | loss of acetylene |
| C=C/C(CCl)=N\[C]O | 386 | 203 | [1,4] hydrogen shift |

---

From C=CC(N=C=O)C(=O)O

| product | barrier (kJ/mol) | reaction energy (kJ/mol) | kind |
|---|---|---|---|
| C/C=C/N=C=O.O=C=O | 171 | -48 | loss of carbon dioxide |
| N#COC/C=C/C(=O)O | 182 | 95 | [3,3] sigmatropic shift |
| C/C=C\N=C=O.O=C=O | 187 | -51 | loss of carbon dioxide |
| C=CC1NC(=O)OC1=O | 231 | -42 |  |
| C=CCN=C=O.O=C=O | 320 | -28 | loss of carbon dioxide |

---

From C=CC(N=C=O)S(C)=O

| product | barrier (kJ/mol) | reaction energy (kJ/mol) | kind |
|---|---|---|---|
| CSOC/C=C/N=C=O | 89 | 6 | [2,3] sigmatropic shift |
| C/C=C/N=C=O.C=S=O | 162 | 48 |  |
| CS(=O)/C=C/COC#N | 187 | 105 | [3,3] sigmatropic shift |
| C=C/C(=N/[C-]=O)[S+](C)O | 204 | 91 | [1,3] hydrogen shift |
| C=CC(N=C=O)[S+]([CH2-])O | 221 | 120 | [1,3] hydrogen shift |
| C=C/C=N\C=O.C=S=O | 221 | 125 |  |
| C=CC1NC(=O)O[S+]1[CH2-] | 223 | 48 |  |

---

From C=CC(N=C=O)C1CC1

| product | barrier (kJ/mol) | reaction energy (kJ/mol) | kind |
|---|---|---|---|
| N#COC/C=C/C1CC1 | 167 | 99 | [3,3] sigmatropic shift |
| C=CCC/C=C/N=C=O | 274 | -29 |  |
| O=C1CCC(C2CC2)=N1 | 277 | -70 |  |
| C=C=CC1CC1.N#CO | 278 | 222 |  |
| C=C=CC1CC1.N=C=O | 301 | 119 | loss of isocyanic acid |
| C#C.O=C/N=C\C1CC1 | 354 | 227 | loss of acetylene |
| C=C/C(=N\[C]O)C1CC1 | 388 | 194 | [1,4] hydrogen shift |

---

From C=CC(N=C=O)C1CCC1

| product | barrier (kJ/mol) | reaction energy (kJ/mol) | kind |
|---|---|---|---|
| N#COC/C=C/C1CCC1 | 173 | 104 | [3,3] sigmatropic shift |
| C=CC=C1CCC1.N#CO | 235 | 162 |  |
| C/C=C/N=C=O.C1=CCC1 | 249 | 109 |  |
| O=C1CCC(C2CCC2)=N1 | 270 | -59 |  |
| C=C=CC1CCC1.N=C=O | 338 | 119 | loss of isocyanic acid |
| O=C1CC=C(C2CCC2)N1 | 367 | -71 |  |

---

From C#CCC(C=C)N=C=O

| product | barrier (kJ/mol) | reaction energy (kJ/mol) | kind |
|---|---|---|---|
| C=C=CC(=O)/N=C\C=C | 169 | 28 | [3,3] sigmatropic shift |
| C#CC/C=C/COC#N | 180 | 106 | [3,3] sigmatropic shift |
| C#CCC1=NC(=O)CC1 | 274 | -53 |  |
| C#C/C=C/C=C.N=C=O | 279 | 46 | loss of isocyanic acid |
| C=C=C.C=C=CN=C=O | 301 | 155 |  |

---

From C=CC(N=C=O)B(O)O

| product | barrier (kJ/mol) | reaction energy (kJ/mol) | kind |
|---|---|---|---|
| N#COC/C=C/B(O)O | 176 | 100 | [3,3] sigmatropic shift |
| O=C=N/C=C\CB(O)O | 190 | -21 | [1,3] shift of a group |
| C=CC1N=C(O)OB1O | 230 | 30 |  |
| O=C1CCC(B(O)O)=N1 | 257 | -67 |  |
| C=C=CB(O)O.N#CO | 289 | 185 |  |
| C#C.O=C/N=C\B(O)O | 357 | 242 | loss of acetylene |

---

From C=CC(N=C=O)C(C)C

| product | barrier (kJ/mol) | reaction energy (kJ/mol) | kind |
|---|---|---|---|
| CC(C)/C=C/COC#N | 174 | 103 | [3,3] sigmatropic shift |
| CC(C)[C@H]1[C@H]2CC(=O)N12 | 229 | 117 |  |
| C/C=C/N=C=O.C=CC | 249 | 93 | loss of propene |
| CC(C)C1=NC(=O)CC1 | 259 | -58 |  |
| C=C=CC(C)C.N#CO | 290 | 222 |  |
| C=C/C=N/C=O.C=CC | 293 | 162 | loss of propene |
| C=C/C=N\C=O.C=CC | 293 | 170 | loss of propene |
| CC(C)C1C=CC(=O)N1 | 315 | -66 |  |
| C=C/C(=N\[C]O)C(C)C | 390 | 197 | [1,4] hydrogen shift |

---

From C=CC(N=C=O)c1ccccc1

| product | barrier (kJ/mol) | reaction energy (kJ/mol) | kind |
|---|---|---|---|
| N#COC/C=C/c1ccccc1 | 163 | 90 | [3,3] sigmatropic shift |
| C=C/C=C1\C=CC=CC1OC#N | 239 | 204 | [3,3] sigmatropic shift |
| O=C1CCC(c2ccccc2)=N1 | 261 | -76 |  |
| C=C/C(N=C=O)=C1/C=CC=CC1 | 369 | 88 | hydrogen shift |

---

From C=CC(N=C=O)[Si](C)(C)C

| product | barrier (kJ/mol) | reaction energy (kJ/mol) | kind |
|---|---|---|---|
| C[Si](C)(C)/C=C/COC#N | 170 | 100 | [3,3] sigmatropic shift |
| C[Si](C)(C)/C=C\COC#N | 179 | 104 | [3,3] sigmatropic shift |
| C[Si](C)(C)C1C=NC(=O)C1 | 197 | -47 |  |
| C/C=C\N=C=O.C=[Si](C)C | 252 | 200 |  |
| C=C=C[Si](C)(C)C.N#CO | 275 | 198 |  |
| C=CC1N=C(O)C[Si]1(C)C | 332 | 16 |  |
| C=C/C(=N\[C]O)[Si](C)(C)C | 364 | 194 | [1,4] hydrogen shift |